Loss of propene, calculated (gas phase, no zero-point energy; relative to separate molecules; products apart, ions in contact; closed-shell steps only)

(barrier, reaction energy; kJ/mol)
C=C=C(O)OCCC → C=CC.C=CC(=O)O: 153 ± 1, -118 ± 1
CC(C)CN=C=O → C=CC.C=NC=O: 312 ± 2, +196 ± 2
CC(C)C(N)C(=N)P → C=CC.N/C=C(\N)P: 233 ± 2, +93 ± 2
C=CCC1CCSC1 → C1=CCSC1.C=CC: 245 ± 2, +95 ± 2
C=CCC1(S)CNSC1 → C=CC.S=C1CNSC1: 175 ± 3, +105 ± 3
CCCN=C=O → C=CC.N#CO: 257 ± 2, +178 ± 2
CCCN=C=O.CN(C)C → C=CC.C[NH+](C)C.N#C[O-]: 233 ± 3, +68 ± 3
CCN([SiH3])C(C)C → C=CC.CCN[SiH3]: 306 ± 2, +74 ± 2
C=CCC1CCSC1 → C1=CSCC1.C=CC: 254 ± 2, +92 ± 2
CCCC(CC)C(C)C → C=CC.CCCCCC: 459 ± 2, +93 ± 2